Computed reactions and their energies (electronic energies, gas phase; products apart; closed-shell steps only; machine-learned potential)

**CO[C@@]1(P)C[C@@H](N=O)O1**
  C=C(P)OC.O=CN=O   ΔE 12.5 ± 2.1 kcal/mol
  COC(=P)CC(O)N=O   ΔE -14.9 ± 0.6 kcal/mol
  CO.O=NC1CC(=P)O1   ΔE 17.4 ± 0.6 kcal/mol
  C=CN=O.COC(=O)P   ΔE -11.3 ± 0.6 kcal/mol
  COC(CC(=O)P)N=O   ΔE -16.5 ± 0.6 kcal/mol

**CNNC1NCON1C**
  CN1C=NCO1.CNN   ΔE 13.7 ± 0.6 kcal/mol
  C=O.CNNC(=N)NC   ΔE -25.0 ± 0.7 kcal/mol
  C=NC(NNC)N(C)O   ΔE 13.1 ± 0.6 kcal/mol
  C=N.CN1OCNC1N   ΔE -2.9 ± 0.7 kcal/mol

**CC(C)(CBr)N=O**
  C=C(C)C.O=NBr   ΔE 17.2 ± 0.5 kcal/mol
  CC(C)(Br)CN=O   ΔE 1.0 ± 0.5 kcal/mol
  C/C(CBr)=[N+](\C)[O-]   ΔE -1.4 ± 0.5 kcal/mol
  CCC(C)(Br)N=O   ΔE 0.3 ± 0.5 kcal/mol